Calculated reactions, lowest barriers found (gas phase, electronic energies; reactants and products apart)

Reactions of CC=C=C(O)S.SC=C=C=CS
→ C/C=C(\C(O)=S)C(=C=CS)CS: ΔE -61.8 ± 0.8 kcal/mol, barrier 18.6 ± 0.8 kcal/mol  (addition)

* * *

Reactions of C#CN1CC=C/C1=C\C
→ CC1C=[C-][N+]2=C1C=CC2: ΔE 11.0 ± 0.6 kcal/mol, barrier 39.0 ± 0.6 kcal/mol  (ring closure (ring of 5))
→ C=CC12C=CCN1C2=C: ΔE 6.1 ± 0.6 kcal/mol, barrier 64.0 ± 0.7 kcal/mol
→ C#Cn1cccc1CC: ΔE -16.2 ± 0.6 kcal/mol, barrier 73.9 ± 0.6 kcal/mol  ([1,5] hydrogen shift)
→ C#C[NH+]1C=C[CH-]/C1=C\C: ΔE 62.7 ± 0.7 kcal/mol, barrier 80.0 ± 0.6 kcal/mol  ([1,2] hydrogen shift)
→ C#CN1CCC=C1C=C: ΔE 5.2 ± 0.6 kcal/mol, barrier 93.1 ± 0.6 kcal/mol  ([1,5] hydrogen shift)

* * *

Reactions of CCC1N[SiH2]1.NCCN=S
→ CC[C@@H]1N[Si@H]1N(S)CCN: ΔE -56.2 ± 2.1 kcal/mol, barrier 10.3 ± 2.1 kcal/mol  (addition)

* * *

Reactions of CC/C(=C/C(=O)O)CC#N
→ CC/C(C=C(O)O)=C\C#N: ΔE 19.1 ± 0.7 kcal/mol, barrier 33.7 ± 0.7 kcal/mol  ([1,5] hydrogen shift)
→ CC/C(C=C(O)O)=C/C#N: ΔE 17.8 ± 0.7 kcal/mol, barrier 36.8 ± 0.7 kcal/mol  ([1,5] hydrogen shift)
→ CC/C(C=C=O)=C\C#N.O: ΔE 32.9 ± 0.7 kcal/mol, barrier 57.1 ± 0.7 kcal/mol  (loss of water)
→ N#CCC1(C=C(O)O)CC1: ΔE 30.1 ± 0.7 kcal/mol, barrier 65.3 ± 0.7 kcal/mol
→ C=C(CC)CC#N.O=C=O: ΔE -3.3 ± 0.7 kcal/mol, barrier 69.5 ± 0.7 kcal/mol  (loss of carbon dioxide)
→ C=C=N.CC=C=CC(=O)O: ΔE 61.5 ± 0.7 kcal/mol, barrier 87.2 ± 0.7 kcal/mol

* * *

Reactions of OCOC1=NOO1
→ O=NC(=O)OCO: ΔE -58.4 ± 2.1 kcal/mol, barrier 14.1 ± 2.1 kcal/mol  (ring opening)
→ C=O.O=C1NOO1: ΔE 4.3 ± 0.5 kcal/mol, barrier 21.6 ± 0.5 kcal/mol  (loss of formaldehyde)
→ C=O.O=C=NOO: ΔE 15.0 ± 0.5 kcal/mol, barrier 37.8 ± 0.5 kcal/mol  (loss of formaldehyde)
→ C=O.OC1=NOO1: ΔE 17.4 ± 0.5 kcal/mol, barrier 47.2 ± 0.5 kcal/mol  (loss of formaldehyde)

* * *

Reactions of C=C=C=C(C)Cl
→ C=C(Cl)C#CC: ΔE -8.7 ± 0.4 kcal/mol, barrier 54.5 ± 0.5 kcal/mol  ([1,5] hydrogen shift)
→ C#CC#CC.Cl: ΔE 18.2 ± 0.4 kcal/mol, barrier 58.5 ± 0.4 kcal/mol  (loss of hydrogen chloride)
→ C=C=C=C=C.Cl: ΔE 27.2 ± 0.4 kcal/mol, barrier 63.3 ± 0.4 kcal/mol  (loss of hydrogen chloride)
→ C=C=CC(=C)Cl: ΔE -8.1 ± 0.4 kcal/mol, barrier 70.7 ± 0.4 kcal/mol  ([1,3] hydrogen shift)